Easiest reactions found, calculated (gas phase, no zero-point energy; products apart; machine-learned potential, ±0.6 kcal/mol)

product, reaction energy, barrier (kcal/mol)

Start: C=C(O)C(O)C#CP
CC(=[OH+])C(O)C#C[PH-]	25.4	33.5
C=C=O.OC=C=CP	19.4	51.7
C=C(O)C=C=C=P.O	8.2	59.7
CC(=O)C(O)C#CP	-12.5	61.7
OC1=C(O)CC(P)=C1	-32.0	63.5
C=C1O/C(=C/P)C1O	-2.6	74.5
C#CP.C=C(O)C=O	10.2	78.4